Computed reactions and barriers (gas phase, electronic energies; products apart)

C[Si](C)(C)[CH:3](C=[CH2:4])[O:2]/C=[CH:1]/F → C[Si](C)(C)/[CH:3]=C/[CH2:4][CH:1](F)C=[O:2] ([3,3] sigmatropic shift): broken O2-C3; formed C1-C4; ΔE = -25.1 ± 0.8 kcal/mol, barrier 24.0 ± 0.8 kcal/mol

C[Si](C)(C)[CH:3](C=[CH2:4])[O:2]/C=[CH:1]/F → C[Si](C)(C)/[CH:3]=C\[CH2:4][CH:1](F)C=[O:2] ([3,3] sigmatropic shift): broken O2-C3; formed C1-C4; ΔE = -24.0 ± 0.8 kcal/mol, barrier 30.6 ± 0.8 kcal/mol

C[Si](C)(C)[CH:3](C=[CH2:4])[O:2]/[CH:1]=C/F → C[Si](C)(C)/[CH:3]=C\[CH3:4].FC=[C:1]=[O:2] (fragmentation): broken C1-H5, O2-C3; formed C4-H5; ΔE = 15.2 ± 0.8 kcal/mol, barrier 48.9 ± 0.8 kcal/mol

C=[CH:4][CH:3]([Si](C)(C)C)[O:2]/C=[CH:1]/F → C=[C:4]=[CH:3][Si](C)(C)C.F[CH2:1]C=[O:2] (fragmentation): broken O2-C3, C4-H5; formed C1-H5; ΔE = 9.4 ± 0.8 kcal/mol, barrier 49.3 ± 0.8 kcal/mol

C[Si](C)(C)C(O/[CH:2]=[CH:1]/F)[CH:3]=[CH2:4] → C[Si](C)(C)[C@@H]1O[C@H:2]2[C@@H:1](F)[C@@H:3]1[CH2:4]2 (rearrangement): formed C1-C3, C2-C4; ΔE = -10.6 ± 0.8 kcal/mol, barrier 50.4 ± 2.1 kcal/mol

C=CC(O/[CH:2]=[CH:1]/[F:3])[Si](C)(C)C → C=CC(O[C:2]#[CH:1])[Si](C)(C)C.[FH:3] (loss of hydrogen fluoride): broken C1-F3, C2-H4; formed F3-H4; ΔE = 29.2 ± 0.8 kcal/mol, barrier 82.8 ± 0.8 kcal/mol